Lowest calculated barriers found (electronic energies, gas phase; ±0.8 kcal/mol)

product, barrier, reaction energy (kcal/mol)

COC([O-])(/C=C/S(C)=O)OC
[CH2-][S+](O)/C=C/C([O-])(OC)OC	53.3	29.4  ([1,3] hydrogen shift)